Addition, calculated barrier (gas phase, no zero-point energy; relative to separate molecules; closed-shell steps only)

barrier in kcal/mol
C#[N+][O-].FC(F)(F)OCS>>O/N=C\SCOC(F)(F)F  18.9 ± 0.7
CS(=O)CS.c1ccoc1>>CS(=O)CSC1C=CCO1  34.1 ± 0.7
C#[N+][O-].O=C(O)CCS>>O=C(CCS)O/C=N\O  34.6 ± 0.6
CC(=O)OCS.CNC>>CN(C)C(C)(O)OCS  36.2 ± 0.6
C1=CCC=C1.SCc1cccs1>>S/C=C1\SC=C[C@@H]1[C@@H]1C=CCC1  36.7 ± 0.8
CC(=O)CCS.CO>>COC(C)(O)CCS  36.8 ± 0.6
C=CC=C.OCCCS>>C=CC(C)SCCCO  42.9 ± 2.1
CBC.Fc1ccc(CS)cc1>>CB(C)[C@]1(F)C=C[C@@H](CS)C=C1  43.3 ± 0.9
Cc1ccc(CS)cc1.Cl>>C[C@]1(Cl)C=C[C@H](CS)C=C1  43.5 ± 0.8
N#CCCS.c1c[nH]cn1>>N=C(CCS)C1C=NC=N1  45.1 ± 0.7
C#N.SCCl>>N=CSCCl  50.7 ± 0.4
N#CCS.Nc1ccccc1>>NC1=CC=CC(N=C=CS)C1  56.8 ± 0.8
SCc1ccncc1.c1cc[nH]c1>>SC[C@@H]1C=CN=C[C@H]1[C@H]1C=CN=C1  67.5 ± 0.9
C=COC.CP(C)CS>>CO[C@@H](C)[C@H](S)P(C)C  75.7 ± 0.7
C=CO.CN(C)CS>>C[C@@H](O)[C@H](S)N(C)C  88.5 ± 0.6